Calculated reactions, lowest barriers found (gas phase, no zero-point energy; relative to the pair in contact; products in contact; closed-shell steps only; machine-learned potential)

# O=C(F)CBr.[C-]#N
* N#CCC(=O)F.[Br-], barrier 4 ± 1 kcal/mol, energy change -42 ± 1 kcal/mol
* C#N.[O-]/C(F)=C/Br, barrier 8 ± 1 kcal/mol, energy change 2 ± 1 kcal/mol
* FC1(CBr)N=[C-]O1, barrier 47 ± 1 kcal/mol, energy change 44 ± 1 kcal/mol

# NCC(=O)F.[F-]
* F.N/C=C(/[O-])F, barrier 2 ± 1 kcal/mol, energy change 0 ± 1 kcal/mol
* NCC([O-])(F)F, barrier 10 ± 1 kcal/mol, energy change -10 ± 1 kcal/mol
* NCF.[C-]#[O+].[F-], barrier 47 ± 1 kcal/mol, energy change 9 ± 1 kcal/mol

# C=C(C)CC(=O)F.[Br-]
* C=C(C)/C=C(\O)F.[Br-], barrier 31 ± 1 kcal/mol, energy change 15 ± 1 kcal/mol
* C=C(C)CBr.[C-]#[O+].[F-], barrier 61 ± 1 kcal/mol, energy change 46 ± 1 kcal/mol
* C=C(C)Br.C=C([O-])F, barrier 72 ± 1 kcal/mol, energy change 46 ± 1 kcal/mol
* C=C=C.CC(=O)F.[Br-], barrier 91 ± 1 kcal/mol, energy change 31 ± 1 kcal/mol

# CC#[O+].O=C(F)CCCO
* CC(=[OH+])OC1(F)CCCO1, barrier 1 ± 1 kcal/mol, energy change -16 ± 1 kcal/mol
* CC(=[OH+])O/C(F)=C\CCO, barrier 38 ± 1 kcal/mol, energy change 15 ± 1 kcal/mol

# O=CCC(=O)F.[Cl-]
* F.O=C(Cl)/C=C/[O-], barrier 35 ± 1 kcal/mol, energy change 5 ± 1 kcal/mol
* C=C([O-])F.O=CCl, barrier 35 ± 1 kcal/mol, energy change 32 ± 1 kcal/mol
* O=C(Cl)CC([O-])F, barrier 45 ± 1 kcal/mol, energy change 25 ± 1 kcal/mol

# Cc1ccc(CC(=O)F)cc1.[BH4-]
* F.[BH3-]C(=O)Cc1ccc(C)cc1, barrier 24 ± 1 kcal/mol, energy change -17 ± 1 kcal/mol
* Cc1ccc(CC=O)cc1.[BH3-]F, barrier 26 ± 1 kcal/mol, energy change -26 ± 1 kcal/mol
* B.C=C([O-])F.Cc1ccccc1, barrier 55 ± 1 kcal/mol, energy change 27 ± 1 kcal/mol
* [BH3-]C1C=C(CC(=O)F)CC=C1C, barrier 65 ± 1 kcal/mol, energy change 4 ± 1 kcal/mol
* BO[C-](F)Cc1ccc(C)cc1.[H][H], barrier 81 ± 2 kcal/mol, energy change 37 ± 1 kcal/mol

# CCC(=O)F.O=N[O-]
* CC(C(=O)F)[NH+]([O-])[O-], barrier 43 ± 1 kcal/mol, energy change 38 ± 1 kcal/mol
* CCON=O.[C-]#[O+].[F-], barrier 59 ± 1 kcal/mol, energy change 34 ± 1 kcal/mol
* O=NCCC(=O)F.[OH-], barrier 60 ± 1 kcal/mol, energy change 28 ± 1 kcal/mol
* C=C.O=CF.O=N[O-], barrier 71 ± 1 kcal/mol, energy change 27 ± 1 kcal/mol

# COc1ccc(CC(=O)F)cc1.[Cl-]
* C=C([O-])F.COc1ccc(Cl)cc1, barrier 71 ± 1 kcal/mol, energy change 46 ± 1 kcal/mol